Loss of ethane, calculated (gas phase, electronic energies; products apart; closed-shell steps only; machine-learned potential)

barrier, reaction energy in kcal/mol
CCC(=S)C(C)(N)CC>>CC.CCC(=S)C(C)=N  103 ± 1  15 ± 1
C=C=CC(=O)C(N)(CC)CC>>C=C=CC(=O)C(=N)CC.CC  101 ± 1  17 ± 1
CCC1(O)CCCN1N>>CC.NN1CCCC1=O  89 ± 1  -3 ± 1
CCOC(C)(CC)C/C=C/Cl>>CC.CCO/C(C)=C/C=C/Cl  108 ± 1  15 ± 1
CCOC(O)(CC)N(C)N>>CC.CCOC(=O)N(C)N  76 ± 1  -11 ± 1
CCOC1=C2[C@H]1[C@H]2C>>CC.CC1C2=C1C2=O  57 ± 2  12 ± 1
C=CPC(C)(CC)NCF>>C=CP/C(C)=N/CF.CC  99 ± 1  20 ± 1
CCC(C)(N)[SiH2]F>>CC.CC(=N)[SiH2]F  100 ± 1  17 ± 1
CCOC(C)(CC)C/C=C/Cl>>C=C(C/C=C/Cl)OCC.CC  92 ± 2  20 ± 1
CCC(=S)C(C)(N)CC>>CC.CCC1(C)NC1=S  97 ± 1  33 ± 1
CCC(Cl)/C(C)=C\S>>C/C(C=S)=C\Cl.CC  64 ± 1  19 ± 1